Calculated reactions, lowest barriers found (gas phase, electronic energies; products apart)

reaction, barrier, reaction energy (eV)
CN/C(=C(\C)CCl)N(C)P -> CN/C(C(C)CCl)=[N+](\C)[PH-] | 1.45 ± 0.03 | 0.63 ± 0.03
CN/C(=C(\C)CCl)N(C)P -> C/N=C(/C(C)CCl)N(C)P | 2.37 ± 0.03 | -0.14 ± 0.03
CN/C(=C(\C)CCl)N(C)P -> C.C=C(CCl)C(=N)N(C)P | 3.08 ± 0.09 | 0.19 ± 0.03